Computed activation energies (electronic energies, gas phase; relative to separate molecules; machine-learned potential, ±0.6 kcal/mol)

B/C=C/CN.O/C=C/P
  O=C[C@@H](P)[C@H]1[BH2-][NH2+]CC1   Ea = 13.3 kcal/mol

---

C[C@@H](O)[Si@@]1(S)O[C@H]1CN
  C[C@@H](O)[Si@@]1([S-])[OH+][C@H]1CN   Ea = 35.0 kcal/mol
  C[C@@H](O)[Si@]([O-])(S)CC=[NH2+]   Ea = 36.5 kcal/mol
  CC(O)[Si](=S)OCCN   Ea = 43.3 kcal/mol
  C[C@@H](O)[Si@](O)(S)/C=C/N   Ea = 46.1 kcal/mol
  CC=O.NCC1[OH+][Si-]1S   Ea = 49.6 kcal/mol
  C[C@@H](O)[Si@@]1(S)O[C-]1C[NH3+]   Ea = 71.9 kcal/mol
  C=C[Si@@]1(S)O[C@H]1CN.O   Ea = 77.1 kcal/mol